Calculated reactions, lowest barriers found (electronic energies, gas phase; reactants and products apart; machine-learned potential)

# C=C1NC(=O)S1.CC(O)(O)P

| product | barrier (kcal/mol) | reaction energy (kcal/mol) |
|---|---|---|
| C=C(N=C=O)S[PH3]C(C)(O)O | 35.5 ± 0.8 | 11.7 ± 0.8 |
| C=C(NPC(C)(O)O)SC=O | 64.9 ± 0.8 | -14.9 ± 0.8 |


# NC(=O)C(=S)C1CCO1

| product | barrier (kcal/mol) | reaction energy (kcal/mol) |
|---|---|---|
| NC(=O)C1=CCCOS1 | 46.2 ± 2.1 | -12.7 ± 0.6 |
| N=C1O[C@]1(S)[C@H]1CCO1 | 47.8 ± 0.6 | 37.7 ± 0.6 |
| N=C(O)C(=S)C1CCO1 | 48.7 ± 0.6 | 13.5 ± 0.6 |
| C=C.NC(=O)C(=S)C=O | 68.4 ± 0.6 | 13.0 ± 0.6 |
| N=C=O.S=CC1CCO1 | 83.0 ± 0.7 | 19.5 ± 0.6 |